Lowest calculated barriers found (gas phase, no zero-point energy; products apart; closed-shell steps only; ±0.5 kcal/mol)

Start: C=C(O)NNCC

| product | reaction energy (kcal/mol) | barrier (kcal/mol) |
|---|---|---|
| C=C=O.CCNN | 18 | 41 |
| CC(=N)O.CC=N | -22 | 41 |
| CCNNC(C)=O | -25 | 43 |
| CCN/N=C(/C)O | -18 | 54 |
| C=C=NNCC.O | 22 | 67 |